Dissociation, calculated (gas phase, no zero-point energy; products in contact; ±2 kJ/mol)

(reaction energy; kJ/mol)
NC(Cl)NC1CC=CC1 → N/C=[NH+]/C1CC=CC1.[Cl-]: -39
NC(Cl)NC1CC=CC1 → N/C=[NH+]\C1CC=CC1.[Cl-]: -16
C/C(=C/CCl)N(C)C → C=CC(C)=[N+](C)C.[Cl-]: 37
CCCC(N)Br → CCCC=[NH2+].[Br-]: 45
OCCNCCl → C=[NH+]CCO.[Cl-]: 52